Loss of hydrogen sulfide: 6 computed examples (gas phase, electronic energies; products apart; closed-shell steps only)

(barrier, reaction energy; kcal/mol)
CC(C)B(N)C(S)(Cl)CO → CC(C)B(N)/C(Cl)=C\O.S: 67.3 ± 2.1, +16.5 ± 0.7
N=CC(S)=C=CN → N=CC#CC=N.S: 49.0 ± 0.5, +24.8 ± 0.5
CC[C@@H](S)[C@H](C)S → C/C=C(\S)CC.S: 69.7 ± 0.5, +18.1 ± 0.5
CCN(C)C(N)S → CCN(C)C=N.S: 22.7 ± 0.5, +6.4 ± 0.5
O/C=C\NS → N=CC=O.S: 34.0 ± 0.5, -0.3 ± 0.3
C[C@@H](S)C[C@](O)(F)N(C)C → C/C=C/C(O)(F)N(C)C.S: 67.4 ± 0.7, +21.4 ± 0.7